Calculated start, saddle point and product (electronic energies, gas phase; from a machine-learned potential, ±0.6 kcal/mol)

C[C@H](O)[C@](O)(C=N)PCl → C[C@H](O)[C@]1(O)[C@@H](N)P1Cl

Start (Å)
C 1.11 -1.66 -0.14
C 0.82 -0.34 0.54
O 0.82 -0.60 1.94
C -0.56 0.25 0.16
O -1.59 -0.56 0.70
C -0.79 0.25 -1.33
N -0.85 1.31 -2.02
P -0.83 1.89 1.03
Cl 0.75 3.04 0.35
H 0.29 -2.36 0.02
H 2.02 -2.08 0.28
H 1.25 -1.53 -1.21
H 1.59 0.39 0.29
H 0.88 0.23 2.42
H -1.26 -0.88 1.55
H -0.92 -0.75 -1.74
H -1.02 1.09 -2.99
H -1.80 2.35 0.12

Saddle point (Å), 32.0 kcal/mol above the start
C 0.98 -1.83 0.07
C 0.86 -0.44 0.66
O 0.78 -0.59 2.07
C -0.39 0.32 0.22
O -1.57 -0.41 0.58
C -0.46 0.52 -1.25
N -1.46 1.17 -1.73
P -0.60 2.02 1.03
Cl 1.02 2.90 -0.07
H 0.10 -2.42 0.30
H 1.85 -2.33 0.49
H 1.11 -1.80 -1.01
H 1.73 0.16 0.39
H 0.63 0.30 2.41
H -1.40 -0.71 1.48
H 0.30 0.17 -1.94
H -1.57 1.36 -2.71
H -2.03 1.64 -1.01

Product (Å), -5.1 kcal/mol from the start
C 0.82 -1.87 -0.03
C 0.89 -0.49 0.59
O 0.95 -0.65 2.00
C -0.33 0.33 0.25
O -1.52 -0.21 0.73
C -0.50 0.99 -1.06
N -1.71 0.77 -1.78
P -0.35 2.22 0.40
Cl 1.67 2.69 0.26
H -0.07 -2.39 0.32
H 1.70 -2.45 0.26
H 0.78 -1.80 -1.11
H 1.78 0.03 0.23
H 1.20 0.19 2.38
H -1.35 -0.44 1.65
H 0.40 1.03 -1.67
H -1.99 1.58 -2.31
H -2.45 0.50 -1.15

Changing bonds at start, saddle and product (Å; atoms numbered as listed): P8–H18 1.41, 2.52, 3.13; C6–P8 2.87, 2.73, 1.91; N7–H18 2.56, 1.03, 1.01


C[C@]1(O)O[C@@]1(C)Cl → C=C(Cl)C(C)(O)O

Start (Å)
C 1.12 1.29 0.12
C 0.08 0.55 -0.65
O 0.24 0.76 -1.99
O -1.27 0.65 -0.15
C -0.65 -0.61 -0.14
C -0.47 -1.30 1.17
Cl -1.27 -1.74 -1.38
H 2.11 0.90 -0.12
H 1.08 2.34 -0.16
H 0.95 1.21 1.19
H -0.33 0.15 -2.47
H -1.43 -1.67 1.52
H 0.21 -2.14 1.07
H -0.07 -0.60 1.90

Saddle point (Å), 63.9 kcal/mol above the start
C -1.50 -0.61 0.10
C -0.02 -0.63 0.41
O 0.36 -1.96 0.59
O 0.41 0.19 1.44
C 0.86 0.12 -0.60
C 0.58 1.49 -0.75
Cl 2.36 -0.52 -1.01
H -1.86 0.40 -0.08
H -2.02 -1.00 0.98
H -1.72 -1.24 -0.75
H 1.07 -1.92 1.24
H 0.53 1.34 0.53
H -0.45 1.75 -0.98
H 1.35 2.13 -1.17

Product (Å), -3.1 kcal/mol from the start
C -1.45 -0.25 0.30
C 0.03 -0.48 0.49
O 0.23 -1.85 0.46
O 0.44 -0.04 1.78
C 0.88 0.21 -0.56
C 0.46 1.06 -1.49
Cl 2.57 -0.19 -0.45
H -1.70 0.80 0.38
H -1.97 -0.80 1.09
H -1.78 -0.63 -0.67
H 1.16 -2.01 0.61
H 0.52 0.92 1.77
H -0.59 1.31 -1.57
H 1.15 1.51 -2.19

Changing bonds at start, saddle and product (Å; atoms numbered as listed): O4–C5 1.41, 2.08, 2.39; C6–H12 1.09, 1.29, 3.26; O4–H12 2.86, 1.48, 0.96